Loss of hydrogen chloride: 6 computed examples (gas phase, no zero-point energy; closed-shell steps only; ±0.7 kcal/mol)

barrier in kcal/mol
- O=C(Cc1ccncc1)NCCCl → C=CNC(=O)Cc1ccncc1.Cl: 64.3
- O=C(Cc1ccncc1)NCCl → C=NC(=O)Cc1ccncc1.Cl: 38.6
- O=C1NC(=O)C(CCl)N1 → C=C1NC(=O)NC1=O.Cl: 65.5
- CCC(Cl)(CN)CCN → CC/C(=C/N)CCN.Cl: 51.7
- COCCC(Cl)CCSS → COCC/C=C/CSS.Cl: 54.8
- O=C(CCCl)NC[SiH3] → C=CC(=O)NC[SiH3].Cl: 61.0